Loss of methane, calculated (gas phase, no zero-point energy; products apart; closed-shell steps only)

reaction energy, barrier in kcal/mol
CCC(C)C(C)(C)N=N → C.CCC(C)C(C)=[N+]=[N-]: 15.1 ± 0.6, 67.1 ± 0.7
CC(C)=C=C(N)C[SiH2]N(C)F → C.CC#CC(=N)C[SiH2]N(C)F: 14.8 ± 0.8, 80.7 ± 0.8
C=C(F)C(C)(O)O → C.C=C(F)C(=O)O: -1.4 ± 0.5, 81.4 ± 0.5
CC(C)=C1CCC1(C)C → C.C=C(C)C1=C(C)CC1: 18.7 ± 0.4, 83.7 ± 0.4
C[C@H]1PC[C@](C)(O)[C@H]1F → C.C[C@H]1PCC(=O)[C@H]1F: 13.4 ± 0.6, 88.1 ± 0.6
CC(=O)NC[OH+][B-](F)(F)F → C.O=C=NC[OH+][B-](F)(F)F: 24.7 ± 0.7, 92.7 ± 0.7
CC1(C)O[C@H](O)[C@]1(C)CN → C.C=C1O[C@H](O)[C@]1(C)CN: 20.4 ± 0.7, 93.0 ± 2.1
CCCC(N)(CC)N(C)[SiH3] → C.C=CC(N)(CC)N(C)[SiH3]: 19.4 ± 0.7, 95.0 ± 2.1
C/C(=C(\O)C=O)C(C)C(C)C → C.CC(C)C(C)C(=C=O)C=O: 10.5 ± 0.4, 100.2 ± 0.5